Computed reactions and their energies (electronic energies, gas phase; products apart; machine-learned potential, ±2 kJ/mol)

reactant: C=C=C(C[SiH3])PN
product: C=C/C(C[SiH3])=P/N
reaction energy: -81 kJ/mol

reactant: C=C=C(C[SiH3])PN
product: CC#CC[SiH3].N=P
reaction energy: 131 kJ/mol

reactant: C=C=C(C[SiH3])PN
product: CC1=C(C[SiH3])P1N
reaction energy: -40 kJ/mol

reactant: C=C=C(C[SiH3])PN
product: C=C([SiH3])C(=C)PN
reaction energy: -45 kJ/mol

reactant: C=C=C(C[SiH3])PN
product: NPC1=C(C[SiH3])C1
reaction energy: 63 kJ/mol